Lowest calculated barriers found (gas phase, no zero-point energy; reactants and products apart; machine-learned potential)

reaction, reaction energy, barrier (kJ/mol)
CC[C@@H](C)C1=CO[C@@]1(C)CF >> CCC(C)/C(C=O)=C(\C)CF  -74 ± 3  131 ± 3
C=CSCC#CNO >> C=C=C(CC=S)NO  -43 ± 2  94 ± 2
C=CSCC#CNO >> C=C=C=NO.C=CS  71 ± 2  218 ± 2
C=CSCC#CNO >> C=CSC=C=C=N.O  -116 ± 2  257 ± 2
C=C(C)NC.O=C1CP1[SiH3] >> C/N=C(\C)CC1(O)CP1[SiH3]  -123 ± 3  28 ± 3
C=C(C)NC.O=C1CP1[SiH3] >> CNC1(C)CC(=O)CP1[SiH3]  -191 ± 3  38 ± 3
CCC1=C(CCl)B(C)SCC1 >> C=C1B(C)SCC/C1=C\C.Cl  76 ± 3  183 ± 3
CCC1=C(CCl)B(C)SCC1 >> C=C1B(C)SCC=C1CC.Cl  71 ± 3  222 ± 3
CCC1=C(CCl)B(C)SCC1 >> CCC1=C(CCl)[BH-](C)[S+]=CC1  175 ± 3  249 ± 3
CCC1=C(CCl)B(C)SCC1 >> CCC1CC=[S+][B-](C)=C1CCl  187 ± 3  264 ± 3
CCC1=C(CCl)B(C)SCC1 >> C.C=C1CCSB(C)/C1=C\Cl  92 ± 3  344 ± 9